Loss of hydrogen, calculated barrier and reaction energy (electronic energies, gas phase; products apart; closed-shell steps only)

(barrier, reaction energy; kcal/mol)
CC(N)(BO)C(C)(C)CO | CC1(C)COB(O)C1(C)N.[H][H] | 29.7 ± 0.7 | -21.2 ± 0.7
CC(CN)(CS)O[SiH3] | CC1(CS)CN[SiH2]O1.[H][H] | 44.5 ± 0.6 | -0.9 ± 0.6
COCC1=C(S)CSN1 | CO/C=C1\NSCC1=S.[H][H] | 49.5 ± 0.7 | 28.6 ± 0.6
CC(CN)(CS)O[SiH3] | CC1(CN)CS[SiH2]O1.[H][H] | 49.7 ± 0.6 | -5.0 ± 0.6
NOC1SC[SiH2]C1=S | S=C1[C@H]2ON[Si@@H]1CS2.[H][H] | 56.4 ± 0.6 | 15.7 ± 0.6
CC[C@]1(O)[SiH2]N(C)[C@@H]1F | CCC(=O)C(F)[N+](C)=[SiH-].[H][H] | 56.6 ± 0.6 | 36.5 ± 0.6
CC#C[SiH2]Cl | C=C=C=[SiH]Cl.[H][H] | 77.5 ± 0.3 | 66.1 ± 0.3
CC(C)C[SiH2]O | C[C@@H]1C[Si@@H](O)C1.[H][H] | 85.0 ± 0.5 | 27.9 ± 0.4
CC(C)C[SiH2]O | CC1(C)C[SiH]1O.[H][H] | 85.8 ± 0.4 | 46.5 ± 0.4
O[C@H]1[SiH2]CCC[C@H]1F | O=C1[SiH2]CCCC1F.[H][H] | 95.3 ± 0.6 | 31.0 ± 0.6